Computed barriers for different R in [R]C=CCBr ([1,3] shift of a group) (gas phase, electronic energies; lowest routes found)

R = cyanomethyl: N#CC/C=C/CBr → C=CC(Br)CC#N

R,barrier / kcal/mol,reaction energy / kcal/mol
dimethylamino,21 ± 1,1 ± 1
methylthio,34 ± 1,2 ± 1
dimethylphosphino,37 ± 1,1 ± 1
acetoxy,40 ± 1,1 ± 1
ethyl,44 ± 2,0 ± 1
dihydroxyboryl,46 ± 2,0 ± 1
chloromethyl,47 ± 2,0 ± 1
cyanomethyl,47 ± 2,1 ± 1
silyl,47 ± 2,2 ± 1
fluoromethyl,47 ± 2,0 ± 1
isopropyl,54 ± 2,0 ± 1
vinyl,54 ± 2,5 ± 1